Calculated reactions, lowest barriers found (gas phase, no zero-point energy; reactants and products apart)

Start: C=C(C=O)OC(C)C=N

| product | barrier (kJ/mol) | reaction energy (kJ/mol) |
|---|---|---|
| C/C=C/NCC(=O)C=O | 184 ± 3 | -25 ± 3 |
| C=CC=N.CC(=O)C=O | 226 ± 3 | 32 ± 3 |
| CC1=CNCC(C=O)O1 | 301 ± 3 | -44 ± 3 |
| C[C@H]1C=N[C@@](C)(C=O)O1 | 333 ± 3 | -73 ± 3 |

Start: C[SiH2]C1(Cl)CCC1

| product | barrier (kJ/mol) | reaction energy (kJ/mol) |
|---|---|---|
| C[SiH](Cl)C1CCC1 | 194 ± 2 | -155 ± 2 |
| C[SiH2]C1=CCC1.Cl | 223 ± 2 | 91 ± 2 |
| C[SiH]=C1CCC1.Cl | 292 ± 9 | 176 ± 2 |
| C=CC(C)(Cl)[SiH2]C | 337 ± 2 | -14 ± 2 |

Start: C=C/C=C(\C)S.[O-]C1=C=[NH+]CO1

| product | barrier (kJ/mol) | reaction energy (kJ/mol) |
|---|---|---|
| C=C/C=C(\C)S.O=C1C=NCO1 | 160 ± 4 | -165 ± 4 |

Start: C/C=C(\CF)C1(C#N)CCO1

| product | barrier (kJ/mol) | reaction energy (kJ/mol) |
|---|---|---|
| C=C(C#N)/C(=C/C)CF.C=O | 203 ± 9 | 37 ± 3 |
| C/C=C(\CF)C(=O)C#N.C=C | 262 ± 3 | 23 ± 3 |